Partners for N=CCCN: lowest calculated barriers found (electronic energies, gas phase; relative to separate molecules; closed-shell steps only; ±0.6 kcal/mol)

- formonitrile oxide → NCCC1NC=NO1 (barrier 12.0 kcal/mol, reaction energy -40.6 kcal/mol)
- diazomethane → NCCC1CN=NN1 (barrier 16.6 kcal/mol, reaction energy -23.9 kcal/mol)
- vinyl alcohol → NCCC(N)CC=O (barrier 19.3 kcal/mol, reaction energy -25.8 kcal/mol)
- 2-methoxybutadiene → COC1=CCNC(CCN)C1 (barrier 25.9 kcal/mol, reaction energy -30.5 kcal/mol)
- dimethylamine → CN(C)C(N)CCN (barrier 39.5 kcal/mol, reaction energy -14.8 kcal/mol)
- hydrogen sulfide → NCCCNS (barrier 77.4 kcal/mol, reaction energy -2.0 kcal/mol)